Calculated start, saddle point and product (gas phase, electronic energies; machine-learned potential, ±0.5 kcal/mol)

C=CPC(C)(C)O → CC(C)=O.CC=P (loss of acetone)

18
reactant, positions in Å
C -1.59 0.91 2.15
C -0.33 0.94 1.70
P 0.16 1.41 0.02
C 0.31 -0.31 -0.74
C 0.41 -0.15 -2.25
C 1.55 -1.00 -0.18
O -0.84 -1.10 -0.51
H -1.81 0.67 3.19
H -2.43 1.14 1.51
H 0.48 0.71 2.39
H -1.15 1.65 -0.47
H 1.29 0.44 -2.52
H 0.50 -1.14 -2.70
H -0.48 0.34 -2.64
H 1.65 -1.98 -0.65
H 1.47 -1.14 0.89
H 2.45 -0.42 -0.39
H -1.05 -1.05 0.43

18
transition state, 37.5 kcal/mol above the reactant
C -1.49 0.58 1.71
C -0.21 1.14 1.57
P 0.42 1.71 0.07
C 0.26 -0.54 -0.65
C 0.23 -0.20 -2.13
C 1.56 -1.11 -0.13
O -0.83 -1.03 -0.18
H -1.77 0.18 2.68
H -2.30 1.03 1.14
H 0.53 0.91 2.33
H -0.84 1.89 -0.56
H 1.08 0.41 -2.43
H 0.28 -1.14 -2.68
H -0.70 0.30 -2.40
H 1.67 -2.12 -0.53
H 1.53 -1.18 0.96
H 2.42 -0.51 -0.43
H -1.21 -0.40 0.90

18
product, 5.1 kcal/mol relative to the reactant
C -1.74 1.24 1.36
C -0.28 1.43 1.13
P 0.52 2.46 0.07
C 0.37 -1.41 -0.52
C 0.21 -0.99 -1.96
C 1.78 -1.46 0.01
O -0.58 -1.67 0.18
H -1.98 1.44 2.40
H -2.33 1.90 0.72
H 0.37 0.80 1.74
H -0.64 3.05 -0.50
H 0.76 -0.07 -2.14
H 0.64 -1.76 -2.60
H -0.84 -0.86 -2.19
H 2.41 -2.07 -0.65
H 1.79 -1.87 1.01
H 2.20 -0.45 0.02
H -2.01 0.21 1.15

Changing bonds at start, saddle and product (Å; atoms numbered as listed): P3–C4 1.88, 2.37, 3.91; O7–H18 0.96, 1.30, 2.56; C1–H18 2.67, 1.31, 1.09